Computed barriers for different R in [R]c1ccc(Br)[nH]1 ([1,5] hydrogen shift) (electronic energies, gas phase; closed-shell steps only; lowest routes found; ±0.6 kcal/mol)

R = methoxycarbonyl: COC(=O)c1ccc(Br)[nH]1 → COC(=O)C1=NC(Br)C=C1

barrier, kcal/mol
Nc1ccc(Br)[nH]1 → NC1=NC(Br)C=C1: 47.5
Brc1ccc[nH]1 → BrC1C=CC=N1: 51.3
FC(F)(F)c1ccc(Br)[nH]1 → FC(F)(F)C1=NC(Br)C=C1: 52.0
COCc1ccc(Br)[nH]1 → COCC1=NC(Br)C=C1: 52.8
COC(=O)c1ccc(Br)[nH]1 → COC(=O)C1=NC(Br)C=C1: 55.8